[3,3] sigmatropic shift: 12 computed examples (electronic energies, gas phase; closed-shell steps only)

(barrier, reaction energy; kcal/mol)
- C#CC(C)CC(=O)C=C → C=CC(=C)OC=C=CC: 48.8 ± 0.4, 19.5 ± 0.4
- C/C=C(/C)COC(C)=O → C=C(C)C(C)OC(C)=O: 44.3 ± 0.4, -2.0 ± 0.4
- C=C=C([SiH3])C(C)C=C → C/C=C\CCC#C[SiH3]: 33.7 ± 0.6, -6.4 ± 0.6
- C=C=C1SCC(=C)CC1C → C=C1CC(=C)C(=S)C(C)C1: 30.9 ± 0.7, -17.1 ± 0.7
- C=CC1(C=O)C=CN=NO1 → O=CC1=CCN(N=O)C=C1: 49.7 ± 0.8, -22.5 ± 0.7
- CC(=S)NOC(C)=S → CC(=N)SSC(C)=O: 30.7 ± 2.1, -46.9 ± 0.6
- C#CC(=S)OC(=C)C → CC(=O)CC=C=C=S: 35.1 ± 0.6, -15.2 ± 0.6
- C=C=CC1CCC([SiH3])=C1C → C#CCC1([SiH3])CCC=C1C: 39.5 ± 0.7, 3.4 ± 0.7
- C=NSC(C)C(=N)Cl → C/C=C(\Cl)NCN=S: 42.9 ± 0.7, 25.8 ± 2.1
- CN1C=C/C(=C/N)C1 → C=C1[C@@H](/C=N\C)[C@H]1N: 65.3 ± 2.1, 36.9 ± 0.6
- C[C@@H]1C=C[C@@]1(Br)C(C)(C)N=S → CC(C)=NS[C@H]1C=C(Br)[C@@H]1C: 19.3 ± 2.1, -23.9 ± 2.1
- C=C(CC(C)O)NOC#CF → CC(O)CC(=N)CC(F)=C=O: 8.5 ± 0.8, -83.5 ± 0.8